Computed reactions, easiest found (gas phase, no zero-point energy; products apart; machine-learned potential)

# CCC(CC(N)=O)OC(C)=O

| product | barrier (kcal/mol) | reaction energy (kcal/mol) | kind |
|---|---|---|---|
| CC(=O)O.CC/C=C\C(N)=O | 47 ± 1 | 18 ± 1 | loss of acetic acid |
| CCC(CC(=N)O)OC(C)=O | 48 ± 1 | 13 ± 1 | [1,3] hydrogen shift |
| CC[C@@H]1C=C(N)O[C@@](C)(O)O1 | 53 ± 1 | 29 ± 1 |  |
| CCC(C=C=O)OC(C)=O.N | 76 ± 1 | 40 ± 1 | loss of ammonia |
| CC(=O)OC1CCC(=O)C1.N | 87 ± 1 | 18 ± 1 | loss of ammonia |
| CCC(C)OC(C)=O.N=C=O | 88 ± 1 | 16 ± 1 | loss of isocyanic acid |

---

# CC(=O)OC(C)CN

| product | barrier (kcal/mol) | reaction energy (kcal/mol) | kind |
|---|---|---|---|
| C[C@@H]1CN[C@@](C)(O)O1 | 43 ± 1 | 8 ± 1 |  |
| C=CCN.CC(=O)O | 51 ± 1 | 20 ± 1 | loss of acetic acid |
| CC(=O)NCC(C)O | 52 ± 1 | -3 ± 1 |  |
| C/C=C/N.CC(=O)O | 53 ± 1 | 14 ± 1 | loss of acetic acid |
| C/C=C\N.CC(=O)O | 54 ± 1 | 13 ± 1 | loss of acetic acid |
| C=C(O)OC(C)CN | 73 ± 1 | 28 ± 1 | [1,3] hydrogen shift |
| C=N.CCOC(C)=O | 111 ± 1 | 25 ± 1 |  |

---

# C=C(C)CC(CCl)OC(C)=O

| product | barrier (kcal/mol) | reaction energy (kcal/mol) | kind |
|---|---|---|---|
| C=C(C)/C=C\CCl.CC(=O)O | 52 ± 1 | 17 ± 1 | loss of acetic acid |
| C=C(C)C/C=C\Cl.CC(=O)O | 57 ± 1 | 17 ± 1 | loss of acetic acid |
| C=C(C)CC(=C)OC(C)=O.Cl | 67 ± 1 | 19 ± 1 | loss of hydrogen chloride |
| CC(=O)O[C@@H]1CC(C)(C)[C@@H]1Cl | 69 ± 2 | 2 ± 1 |  |
| C=C(C)C/C=C/Cl.CC(=O)O | 71 ± 1 | 17 ± 1 | loss of acetic acid |
| C=C(C)CC(CCl)OC(=C)O | 74 ± 1 | 29 ± 1 | [1,3] hydrogen shift |
| CC1=CO[C@@H](C)O[C@H](CCl)C1 | 106 ± 1 | 17 ± 1 |  |